Computed reactions, easiest found (electronic energies, gas phase; products apart; machine-learned potential, ±2 kJ/mol)

C=C/C(CO)=N/C

| product | barrier (kJ/mol) | reaction energy (kJ/mol) |
|---|---|---|
| CN1CC=C1CO | 188 | 65 |
| C=O.CC=C=NC | 235 | 102 |
| C=C=C(CO)NC | 272 | 60 |
| C=CC1(NC)CO1 | 282 | 46 |
| C/N=C1/CCOC1 | 284 | -44 |
| C/N=C1\COC1C | 285 | 20 |
| C=CC(=C)N=C.O | 287 | 33 |
| C=N/C(=C\C)CO | 292 | -11 |